[1,3] hydrogen shift, calculated (gas phase, no zero-point energy; closed-shell steps only; ±2 kJ/mol)

reaction energy in kJ/mol
CC1=CCC(=O)NC1 | CC1=CCC(O)=NC1 | 36
NNC(F)=C=C=O | N/N=C(\F)C=C=O | -53
B/C(=C/C)C(=C)O | B/C(=C/C)C(C)=O | -50
CC(=O)/C(=C/F)CO | C=C(O)/C(=C/F)CO | 54
CC(=O)CC(C)CSN | C/C(O)=C\C(C)CSN | 58
CC1=CC(=O)CC1Cl | CC1=CC(O)=CC1Cl | 63